Calculated relative energies of isomers, eV (electronic energies, gas phase; best shapes found; machine-learned potential, ±0.02 eV)

| isomer | energy |
|---|---|
| CC1=NCC(F)(N=O)C1=O | 0.00 |
| C=C(N=O)N1CC1(F)C=O | 1.52 |
| C/C(N=O)=N\CC(F)=C=O | 1.68 |
| C[C@@]1(N=O)C(=O)[C@@]2(F)CN21 | 1.74 |
| CC1(N=O)C(=O)C2(F)[CH-][NH+]21 | 3.59 |

| isomer | energy |
|---|---|
| Clc1nnco1 | 0.00 |
| O=C(Cl)C1N=N1 | 0.84 |
| Cl[C@@]12N=N[C@@H]1O2 | 3.21 |
| ClC1=NN2OC12 | 3.73 |
| ClC12C=NN1O2 | 3.80 |